Isomers by computed energy, kcal/mol (gas phase, electronic energies; best shapes found; ±0.7 kcal/mol)

| isomer | energy |
|---|---|
| NN1C(=O)SC(=O)CC1=C=S | 0 |
| O=C1SC2(O)CC(=C=S)N1N2 | 17 |
| OC12CC#CSOC(=NN1)S2 | 52 |
| O=C1SC2([OH2+])CC(=C=S)N1[N-]2 | 89 |

| isomer | energy |
|---|---|
| C[C@@H]1CS[C@@](C)(CS)[C@@H]1C | 0 |
| CCC(C)CS/C(C)=C\S | 17 |
| C/C(CS)=C(/C)C(C)CS | 20 |
| C=C(C)[C@@H](C)[C@@](C)(S)CS | 20 |